Lowest calculated barriers found (gas phase, no zero-point energy; products apart; closed-shell steps only)

reactant: O=C1[C@@H](O)CC[C@H]1c1ccncc1
product: O.O=C1C=CCC1c1ccncc1
reaction energy: 34 ± 4 kJ/mol
barrier: 306 ± 4 kJ/mol

reactant: O=C1[C@@H](O)CC[C@H]1c1ccncc1
product: O[C@H]1CC[C@@]2(c3ccncc3)O[C@@H]12
reaction energy: 80 ± 4 kJ/mol
barrier: 321 ± 9 kJ/mol

reactant: O=C1[C@@H](O)CC[C@H]1c1ccncc1
product: C=CC(O)C(=O)/C=C1/C=CN=CC1
reaction energy: 168 ± 4 kJ/mol
barrier: 343 ± 4 kJ/mol

reactant: O=C1[C@@H](O)CC[C@H]1c1ccncc1
product: CCC(C(=O)C=O)c1ccncc1
reaction energy: 44 ± 4 kJ/mol
barrier: 387 ± 4 kJ/mol

reactant: O=C1CCCC1c1ccc(Cl)cc1
product: O=C1CCC[C@]12[C@H]1C=C(Cl)C=C[C@H]12
reaction energy: 119 ± 4 kJ/mol
barrier: 299 ± 9 kJ/mol

reactant: O=C1CCCC1c1ccc(Cl)cc1
product: ClC1=C[C@H]2O[C@@H]3CCCC3=C2C=C1
reaction energy: 178 ± 4 kJ/mol
barrier: 330 ± 4 kJ/mol

reactant: O=C1CCCC1c1ccc(Cl)cc1
product: C=CCC(=O)/C=C1/C=CC(Cl)=CC1
reaction energy: 184 ± 4 kJ/mol
barrier: 340 ± 4 kJ/mol

reactant: O=C1CCCC1c1ccc(Cl)cc1
product: Cl.O=C1CCCC1c1cc#ccc1
reaction energy: 335 ± 4 kJ/mol
barrier: 435 ± 4 kJ/mol